Isomers, calculated energies in kcal/mol (gas phase, no zero-point energy; best shapes found; ±0.6 kcal/mol)

| isomer | energy |
|---|---|
| BOC1N=CC(=O)O1 | 0.0 |
| BC1ON=CC(=O)O1 | 76.0 |
| B1OC2=CNOC1O2 | 94.1 |

| isomer | energy |
|---|---|
| CC(N)CC(=N)C(=O)Cl | 0.0 |
| C[C@@H]1C[C@]1(NN)C(=O)Cl | 29.5 |
| NNC1=C(Cl)OCCC1 | 32.3 |
| C[C@@H]1C[C@@]12N(N)[C@@]2(O)Cl | 67.3 |

| isomer | energy |
|---|---|
| C=C1O[SiH2]SN=C1C | 0.0 |
| CC1=NS[SiH2]CC1=O | 11.5 |
| CC1=NS[SiH2]C=C1O | 16.8 |
| C=C1NS[SiH2]CC1=O | 17.6 |
| CC1=NS[Si@@H]2C[C@]12O | 35.2 |
| C=[SiH]S/N=C(/C)C=O | 55.6 |

| isomer | energy |
|---|---|
| F[C@@H]1[C@@H]2C=N[C@H]1CC2 | 0.0 |
| CCC1=C(F)C=NC1 | 3.9 |
| CCC1C=C(F)C=N1 | 4.9 |
| CCC1C=NC=C1F | 9.6 |
| CCC1(F)C=CN=C1 | 10.1 |
| CCC1=CN=CC1F | 10.9 |

| isomer | energy |
|---|---|
| C=C/C(=C\C=N)OC | 0.0 |
| C=C/C(=C/C=N)OC | 4.0 |
| COC1=CC/C1=C/N | 11.5 |
| COC1=CC/C1=C\N | 15.1 |
| C=CC(=C=CN)OC | 18.9 |
| C/C=C(/C#CN)OC | 22.7 |
| C/C=C(\C#CN)OC | 22.9 |
| C=C/C(=C\[C]N)OC | 34.8 |
| COC1=CC[NH2+]C=[C-]1 | 56.7 |

| isomer | energy |
|---|---|
| CC1(N)CC=CC1 | 0.0 |
| C=C/C=C(/C)CN | 16.1 |
| CC1(CN)C=CC1 | 27.1 |
| C[C@@]12CC[C@@H]1[C@H]2N | 29.6 |